Isomers, calculated energies in kcal/mol (gas phase, no zero-point energy; best shapes found; machine-learned potential, ±0.7 kcal/mol)

FC1=NC(Br)C=N1  0.0
FC1(Br)N=CC=N1  6.9
Fc1nccn1Br  13.9

---

C[C@@H]1C=C[C@H](C(F)F)C=C1  0.0
CC1=C[C@H]2[C@@H](C1)[C@H]2C(F)F  9.9
C[C@H]1[C@@H]2C=C(C(F)F)C[C@H]12  10.8
C[C@H]1[C@H]2C=C(C(F)F)C[C@@H]12  11.8